Calculated reactions (gas phase, no zero-point energy; relative to separate molecules; closed-shell steps only; from a machine-learned potential, ±0.6 kcal/mol)

reactant: CC[Si]1(OC)/[C:2](=C/[CH3:1])[O:3]1
product: CC[Si](OC)([C:2]1=C[CH2:1]1)[OH:3]
bonds: broken C1-H4, C2-O3; formed C1-C2, O3-H4
barrier: 65 kcal/mol

reactant: C/C=C1\[O:1][Si:2]1(OC)[CH2:3]C
product: C/C=C([OH:1])/[Si:2](OC)=[CH:3]\C
bonds: broken O1-Si2, C3-H4; formed O1-H4
barrier: 67 kcal/mol

reactant: C=C(Cl)[C:1](O)=[O:2].CC(C)N(C)[NH2:3]
product: C=C(Cl)[C:1](O)([OH:2])[NH:3]N(C)C(C)C
bonds: broken N3-H4; formed C1-N3, O2-H4
barrier: 36 kcal/mol

reactant: CC(N(C)N)[CH3:3].OC(C(Cl)=[CH2:1])=[O:2]
product: CC(N(C)N)[CH2:3][CH2:1]C(Cl)=C(O)[OH:2]
bonds: broken C3-H4; formed C1-C3, O2-H4
barrier: 61 kcal/mol

reactant: C=[C:1](Cl)[C:2](=O)O.CC(C)N(C)[NH2:3]
product: C=[CH:1]Cl.CC(C)N(C)[NH:3][C:2](=O)O
bonds: broken C1-C2, N3-H4; formed C1-H4, C2-N3
barrier: 64 kcal/mol

reactant: B1[C:1]2=[C:2]1[O:3][CH2:4]2
product: [BH-](=[C:1]=[CH2:4])[C:2]#[O+:3]
bonds: broken C1-C2, O3-C4
barrier: 13 kcal/mol

reactant: B1C2=[C:1]1[CH2:2]O2
product: [BH-]1=C2[O+]=[CH:2][CH:1]12
bonds: broken C2-H3; formed C1-H3
barrier: 48 kcal/mol